Computed reactant, transition state and product (electronic energies, gas phase; from a machine-learned potential, ±0.6 kcal/mol)

BO/C(C#CC)=C(/C)O → B=O.CC=C=C=C(C)O

Reactant (Å):
B 1.12 2.12 1.51
O 0.98 0.79 1.67
C 0.40 -0.08 0.74
C -0.08 0.41 -0.49
C -0.49 0.85 -1.54
C -0.99 1.38 -2.80
C 0.36 -1.37 1.13
C -0.20 -2.49 0.34
O 0.85 -1.74 2.34
H 0.74 2.67 0.53
H 1.64 2.68 2.42
H -1.82 2.07 -2.64
H -0.21 1.90 -3.34
H -1.35 0.57 -3.43
H -0.54 -2.14 -0.63
H 0.57 -3.25 0.20
H -1.03 -2.94 0.88
H 1.18 -0.95 2.77

Transition state (Å), 43 kcal/mol above it:
B 0.88 1.89 1.06
O 0.89 0.70 1.48
C 0.17 -0.55 0.34
C -0.25 0.06 -0.77
C -0.24 1.29 -1.14
C -0.64 2.21 -2.23
C 0.28 -1.70 1.00
C -0.20 -3.00 0.45
O 0.81 -1.81 2.23
H 0.31 2.02 -0.19
H 1.24 2.93 1.50
H -1.38 2.93 -1.88
H 0.22 2.77 -2.60
H -1.06 1.63 -3.04
H -0.56 -2.87 -0.57
H 0.61 -3.72 0.47
H -1.01 -3.38 1.07
H 1.08 -0.91 2.49

Product (Å), at -2 kcal/mol:
B 1.33 1.61 2.23
O 1.50 0.67 2.96
C 0.10 -0.43 0.22
C -0.01 0.67 -0.39
C -0.13 1.82 -1.04
C -0.72 1.93 -2.42
C 0.17 -1.63 0.80
C -0.31 -2.88 0.15
O 0.69 -1.85 2.03
H 0.22 2.72 -0.57
H 1.20 2.57 1.58
H -1.59 2.59 -2.41
H -0.00 2.36 -3.12
H -1.03 0.96 -2.79
H -0.72 -2.67 -0.83
H 0.52 -3.59 0.06
H -1.08 -3.34 0.77
H 0.99 -1.02 2.42

Bond lengths, start to saddle to product (Å; atoms in order): B1-H10 1.19, 1.38, 3.21; O2-C3 1.40, 1.83, 3.27; C5-H10 3.02, 1.32, 1.08